Addition: 22 computed examples (gas phase, electronic energies; relative to separate molecules; closed-shell steps only; from a machine-learned potential, ±0.04 eV)

(reaction energy; eV)
O=C1C=CN=N1.OC/C=C\CS>>OC1(OC/C=C\CS)C=CN=N1  -0.50
FC(F)=CCl.N/C=N\C=O>>N=CN(C=O)C(F)(F)CCl  -1.27
C1CSSC1.C=C(C)SCBr>>C[C@@H](C[C@@H]1CCSS1)SCBr  -1.07
CCCC(C)=O.O=C1NCOS1>>CCCC(C)(O)OC1=NCOS1  -0.06
C/C(=C/S)CS.FCNN=S>>C=C(CS)C(S)SNNCF  -0.58
CSP12=CC1(C)N2.SC/C=C1/CO1>>CSP12=NC1(C)C2C(CS)C1CO1  -1.51
C=C=C(S)C=C.S=CCl>>C=CC(=[SH+])C(=C)C([S-])Cl  -0.35
C=CC(O)(F)S.N#CC1=NC1=O>>C=CC(F)(S)OC(=N)C1=NC1=O  -0.49
CC1C=C1C=O.CCn1nc(C)[nH]os1>>CCn1nc(C[C@@H]2/C(=C\O)[C@H]2C)[nH]os1  -1.43
C1CSSC1.C=C(C)SCBr>>CC(C)(SCBr)C1CSSC1  -0.93
C=C(S)C(=O)F.C=C1NC(=O)S1>>C=C(SCC1NC(=O)S1)C(=O)F  -0.84
CC(N)CO.CCP(C)C=N>>CCP(C)[C@@H](N)OC[C@H](C)N  -0.60
FC1=CSCN1.O=C1NCCS1>>O[C@@]1([C@@H]2SCN=C2F)NCCS1  -0.46
C=NSC#CC.NOCPN>>C=NS/C(=C\C)P(N)CON  -1.74
CCCC(=O)Cl.CNCF>>CCCC(O)(Cl)CNCF  -0.42
CC/C=C/CF.CC1=C(S)C1F>>CCC[C@@H](CF)[C@@]1(C)C(=S)[C@H]1F  -1.05
C=C(CO)NC.C=CSF>>CN/C(=C\O)CC(C)SF  -1.22
ClCC1=CCO1.N#CC(=O)SN1NO1>>N=C(C(=O)SN1NO1)C1CO/C1=C\Cl  -0.96
COC1=CSC1.Cc1cc(F)n[nH]1>>COC1=CS[C@@H]1[C@H]1C(F)=NN[C@@H]1C  0.08
CS/C=C(\N)Br.PCC/C=C/S>>CS[C@@H](C(=N)Br)[C@@H](S)CCCP  -1.09
CNC(=N)F.FC1=CCC1S>>C/N=C(/F)N[C@@H]1C[C@H](S)[C@H]1F  -0.71
C#C/N=C(\C)F.C=CC#CCCl>>C#CNC(C)(F)C(=C=C=C)CCl  -0.42